Lowest calculated barriers found (gas phase, no zero-point energy; reactants and products apart; closed-shell steps only; from a machine-learned potential, ±0.6 kcal/mol)

# COCO/C=C/P(C)C
* COC.CP(C)C=C=O, energy change 8.1 kcal/mol, Ea = 74.9 kcal/mol
* C#CP(C)C.COCO, energy change 27.6 kcal/mol, Ea = 78.8 kcal/mol
* C=O.CC(C=O)P(C)C, energy change -2.6 kcal/mol, Ea = 80.9 kcal/mol

---

# C=C1OC2CN12.CC1(F)C=C1S
* C[C@@]1(F)C=C1S[C@@]1(C)O[C@H]2CN21, energy change -26.3 kcal/mol, Ea = 26.2 kcal/mol
* C[C@@]1(SC2=C[C@@]2(C)F)O[C@H]2CN21, energy change -26.4 kcal/mol, Ea = 29.2 kcal/mol

---

# C=C1CCNCN1CO
* C=O.CC1=NCNCC1, energy change 13.3 kcal/mol, Ea = 32.3 kcal/mol
* C=C1CCNCN1.C=O, energy change 19.4 kcal/mol, Ea = 46.0 kcal/mol
* C=NCC/C(C)=N/CO, energy change 11.5 kcal/mol, Ea = 54.6 kcal/mol
* C=NCCC(=C)NCO, energy change 10.7 kcal/mol, Ea = 68.8 kcal/mol
* C1CC2COCN2CN1, energy change -1.4 kcal/mol, Ea = 83.0 kcal/mol